Retro-[4+2] cycloaddition: 12 computed examples (electronic energies, gas phase; products apart; closed-shell steps only; from a machine-learned potential)

(reaction energy; kcal/mol)
O=C1CC2=C(C2)NO1>>C=C1CC1=N.O=C=O  -55.2 ± 0.6
O=C1N=CCN(Cl)O1>>C=CN=C=O.O=NCl  1.4 ± 0.6
CC1=C=C(P)CC(Br)O1>>C=C(P)C#CC.O=CBr  0.0 ± 0.7
CC1(S)CC=CNO1>>C=CC=N.CC(=O)S  -18.6 ± 0.6
C#C[C@]12C[C@H](CO1)C(C)=N2>>C#CC1=NC(C)=CC1.C=O  15.9 ± 0.7
CC1=C=C(P)CC(Br)O1>>C=CBr.CC(=O)C#CP  2.9 ± 0.7
CNC1=C(C#CN)CCNN1>>C=C(C#CN)C(=N)NC.C=N  9.7 ± 0.8
OC1=CCCCO1>>C=C.C=CC(=O)O  13.3 ± 0.3
OCN1C=C=CC(F)=N1>>C#C/C=N/CO.N#CF  19.4 ± 0.7
CN1NC=CCC1=O>>C=CC=N.CN=C=O  4.8 ± 0.6
CC1CCSPN1C>>C/C=[N+](\C)P[S-].C=C  48.5 ± 0.6
OC1CON=C(B2C=C2)C1>>C=C(N=O)B1C=C1.C=CO  45.6 ± 0.7